Computed reactant, transition state and product (gas phase, electronic energies; machine-learned potential, ±0.6 kcal/mol)

CC1=C(/C=C(/C)F)C1Cl → CC1=CC/1=C\C(C)(F)Cl ([1,5] shift of a group)

Start (Å)
C 1.80 -2.64 -0.82
C 1.00 -1.40 -0.82
F 0.94 -0.82 -2.03
C 0.37 -0.83 0.21
C -0.36 0.40 0.11
C -1.09 1.35 0.64
C -1.78 2.01 1.76
C -0.71 1.52 -0.77
Cl 0.56 2.73 -1.20
H 1.83 -3.08 0.17
H 1.38 -3.36 -1.52
H 2.82 -2.42 -1.15
H 0.44 -1.32 1.17
H -1.73 1.40 2.66
H -2.82 2.19 1.51
H -1.31 2.97 1.96
H -1.39 1.44 -1.61

Saddle point (Å), 30.8 kcal/mol above the start
C 2.13 -2.01 -0.87
C 0.88 -1.23 -0.85
F 0.37 -1.00 -2.05
C 0.09 -1.00 0.24
C -0.77 0.08 0.13
C -1.51 1.16 0.60
C -2.09 1.88 1.75
C -1.11 1.15 -0.69
Cl 1.93 1.23 -0.96
H 2.52 -2.13 0.13
H 1.94 -2.98 -1.33
H 2.85 -1.46 -1.48
H 0.38 -1.37 1.21
H -2.34 1.19 2.55
H -2.98 2.43 1.44
H -1.35 2.59 2.10
H -1.02 1.60 -1.65

Product (Å), 9.7 kcal/mol from the start
C 2.10 -2.00 -0.80
C 1.53 -0.61 -0.88
F 0.85 -0.48 -2.07
C 0.64 -0.24 0.25
C -0.47 0.48 0.08
C -1.65 1.14 0.55
C -2.49 1.48 1.71
C -1.40 1.18 -0.75
Cl 2.92 0.56 -1.00
H 2.67 -2.11 0.12
H 1.28 -2.71 -0.80
H 2.76 -2.18 -1.65
H 0.96 -0.55 1.24
H -2.95 0.58 2.11
H -3.27 2.18 1.43
H -1.87 1.91 2.50
H -1.67 1.51 -1.73

Bond lengths, start to saddle to product (Å; atoms in order): C8–Cl9 1.81, 3.06, 4.37; C2–Cl9 4.17, 2.67, 1.82